Lowest calculated barriers found (gas phase, electronic energies; products apart; closed-shell steps only)

Reactions of C=N[C@@]1(C)CC[C@@H](O)C1=N
  C=N[C@@]1(C)CC[C@H]2O[C@]21N   barrier 2.91 ± 0.03 eV; energy change 0.43 ± 0.03 eV
  C=NC(C)(CC)C(=N)C=O   barrier 3.85 ± 0.03 eV; energy change 0.52 ± 0.03 eV
  C=CC(C)(N=C)/C(N)=C\O   barrier 4.13 ± 0.09 eV; energy change 1.26 ± 0.03 eV
  C=NC(C)(C#N)CCCO   barrier 4.26 ± 0.03 eV; energy change 0.12 ± 0.03 eV

* * *

Reactions of C[C@@H]1C[C@H]2CN=C=C2N1O
  C[C@@H]1C[C@H]2CN=CC2=[N+]1[O-]   barrier 0.24 ± 0.03 eV; energy change -2.50 ± 0.03 eV  ([1,4] hydrogen shift)

* * *

Reactions of Cc1ccc(/C=C/N(C)C)cc1
  CC1=C[C@@H]2C(=C[C@H]2N(C)C)C=C1   barrier 2.49 ± 0.04 eV; energy change 2.03 ± 0.04 eV  (ring closure (ring of 4))

* * *

Reactions of C=CCN(C)/C=C/C#N
  C=CC.C=N/C=C/C#N   barrier 2.63 ± 0.03 eV; energy change 0.87 ± 0.03 eV  (loss of propene)
  C=CC.CN=C=CC#N   barrier 2.83 ± 0.03 eV; energy change 1.46 ± 0.03 eV  (loss of propene)
  C=CCN(C)C=C=C=N   barrier 4.64 ± 0.03 eV; energy change 1.64 ± 0.03 eV